Easiest reactions found, calculated (gas phase, electronic energies; reactants and products apart; closed-shell steps only; from a machine-learned potential, ±0.6 kcal/mol)

From C[C@@]12CON[C@]1(C)C2

| product | barrier (kcal/mol) | reaction energy (kcal/mol) |
|---|---|---|
| C=C(C)C/C(C)=[NH+]/[O-] | 42.4 | -5.8 |
| C=C1NOCC1(C)C | 69.8 | -9.1 |
| C[C@@]12[CH-][C@]1(C)CO[NH2+]2 | 70.8 | 67.2 |
| CC1=NOCC1(C)C | 75.5 | -27.0 |
| C[C@@]12[CH-]O[NH2+][C@]1(C)C2 | 77.0 | 72.9 |
| CC1=NOCC(C)C1 | 82.9 | -23.7 |

---

From CC(S)Br.O=CO

| product | barrier (kcal/mol) | reaction energy (kcal/mol) |
|---|---|---|
| CC(Br)SC(O)O | 37.6 | 0.3 |
| CC(Br)SC=O.O | 46.0 | 3.9 |
| CC(S)(Br)C(O)O | 75.0 | -3.6 |